Calculated reactions, lowest barriers found (electronic energies, gas phase; reactants and products apart)

{"reactant": "C#CS.P", "reactions_kcal_mol": [{"product": "C=C(P)S", "barrier": 44.5, "reaction_energy": -41.0, "error": 2.0, "type": "addition"}, {"product": "P/C=C/S", "barrier": 49.1, "reaction_energy": -41.0, "error": 0.3, "type": "addition"}, {"product": "C#CSP.[H][H]", "barrier": 68.9, "reaction_energy": 2.0, "error": 0.3}]}